Isomers by computed energy, kcal/mol (electronic energies, gas phase; best shapes found; ±0.6 kcal/mol)

| isomer | energy |
|---|---|
| N#C[CH-]c1ccc(N)cc1 | 0 |
| N#CCc1[c-]cc(N)cc1 | 32 |
| Nc1ccc(C2[C-]=N2)cc1 | 46 |
| [CH-]=C1C=CC(N)=CC1C#N | 62 |
| N#C[C@H]1[CH-][C@@]12C=CC(N)=C2 | 67 |
| N#CC1[C-]2C=CC1(N)C=C2 | 81 |

| isomer | energy |
|---|---|
| CP(C)[CH-]C#N | 0 |
| [CH2-]P(C)CC#N | 20 |
| CP(C)C#C[NH-] | 29 |

| isomer | energy |
|---|---|
| Cl/C=N\N1CC=NCS1 | 0 |
| C=CN1CSN=NC1Cl | 1 |
| C=CN1C[SH+][N-]N=C1Cl | 34 |

| isomer | energy |
|---|---|
| C=CC([O-])(C=C)c1ccccc1 | 0 |
| C=CC(O)(C=C)c1[c-]cccc1 | 18 |
| [CH-]=CC(O)(C=C)c1ccccc1 | 21 |
| C=[C-]C(O)(C=C)c1ccccc1 | 24 |
| C=CC(O)(C=C)c1cc[c-]cc1 | 33 |
| C=CC1(c2ccccc2)[CH-]CO1 | 42 |

| isomer | energy |
|---|---|
| C=CC([O-])(C#N)C=C | 0 |
| [CH-]=CC(O)(C#N)C=C | 22 |
| C=[C-]C(O)(C#N)C=C | 25 |

| isomer | energy |
|---|---|
| CC1(C)CCCS1 | 0 |
| CC1CC(C)(C)S1 | 12 |
| C=CCC(C)(C)S | 19 |
| C=CC(C)(C)CS | 20 |
| C=CCC(C)CS | 21 |

| isomer | energy |
|---|---|
| Cc1ccc([CH-]C#N)cc1 | 0 |
| Cc1c[c-]c(CC#N)cc1 | 35 |
| [CH-]=C1C=CC(C)=CC1C#N | 65 |
| CC12C=C[C-](C=C1)C2C#N | 83 |

| isomer | energy |
|---|---|
| CCC(=O)C#CCN | 0 |
| CCC(=O)/C=C1\CN1 | 3 |
| C/C=C(/O)C#CCN | 9 |
| CCC(O)=C=C1CN1 | 31 |

| isomer | energy |
|---|---|
| CCC1(O)CCNSC1 | 0 |
| CCC(=O)CCNSC | 8 |
| CCNSCC(=O)CC | 9 |

| isomer | energy |
|---|---|
| CC(O)CN=[N+]=[N-] | 0 |
| CC(O)/C=N\N=N | 14 |
| CC1CN=[N+]([NH-])O1 | 39 |